Loss of carbon monoxide, calculated (gas phase, electronic energies; products apart; closed-shell steps only; machine-learned potential, ±0.5 kcal/mol)

reaction energy in kcal/mol
O=C=NC1=C2OC12 → C#CN=C=O.[C-]#[O+]: -60.2
O=CPC1CS1 → P=CCS.[C-]#[O+]: 0.8
C/C(O)=N/C(=O)C(=O)C=O → C/C(O)=N/C(=O)[C]O.[C-]#[O+]: 45.7
CSC(C)SC=O → CSC(C)S.[C-]#[O+]: 5.0
C[C@@H]1[C@@]2(Cl)CC[C@]1(F)C2=O → C[C@H]1[C@]2(F)CC[C@]12Cl.[C-]#[O+]: 24.3
CC1(O)CC=NC1=O → CC(=O)CC=N.[C-]#[O+]: 13.2